Calculated reaction energies (electronic energies, gas phase; products apart; closed-shell steps only)

**C/C=C1/C=C(C#CF)S1**
* CC=C=CC(=S)C#CF, reaction energy +10.1 ± 0.6 kcal/mol  (ring opening)
* CC1C(F)=C=C2C=C1S2, reaction energy +59.2 ± 0.7 kcal/mol  (ring closure (ring of 6))

* * *

**NC(=S)C1CCCC1=O**
* N=C(S)C1CCCC1=O, reaction energy +12.8 ± 0.6 kcal/mol  ([1,3] hydrogen shift)
* N=C=S.OC1=CCCC1, reaction energy +31.6 ± 0.6 kcal/mol
* O[C@@]12CCC[C@@H]1C(=S)N2, reaction energy +14.7 ± 0.6 kcal/mol
* N/C(S)=C1/CCCC1=O, reaction energy +7.5 ± 0.6 kcal/mol  ([1,3] hydrogen shift)
* NC(=S)C1=C(O)CCC1, reaction energy -0.8 ± 0.6 kcal/mol  ([1,3] hydrogen shift)
* CCCC1C(=O)NC1=S, reaction energy +14.5 ± 0.6 kcal/mol

* * *

**CC1CN[SiH2]1**
* C=CC.N=[SiH2], reaction energy +41.0 ± 0.3 kcal/mol  (retro-[2+2] cycloaddition)
* C=N.CC=[SiH2], reaction energy +59.6 ± 0.3 kcal/mol  (retro-[2+2] cycloaddition)
* CC([SiH3])C=N, reaction energy +11.6 ± 0.3 kcal/mol

* * *

**O=C=C(F)C1=CCN1**
* O=C1C(F)=C2NCC12, reaction energy +9.1 ± 0.6 kcal/mol  (ring closure (ring of 4))
* C=CC(=N)C(F)=C=O, reaction energy -21.4 ± 0.6 kcal/mol  (ring opening)
* C=CC1=C(F)C(=O)N1, reaction energy -25.8 ± 0.6 kcal/mol  ([1,5] shift of a group)
* O=C1NCC=C=C1F, reaction energy -13.5 ± 0.6 kcal/mol  ([1,3] shift of a group)
* O=C/C(F)=C1/C2CN12, reaction energy +11.9 ± 0.6 kcal/mol
* O=C/C(F)=C1/C=CN1, reaction energy -10.6 ± 0.6 kcal/mol  ([1,5] hydrogen shift)
* O[C]/C(F)=C1\C=CN1, reaction energy +43.4 ± 0.6 kcal/mol  ([1,6] hydrogen shift)

* * *

**C=C1[C@@H]2C(C)=C(C)[C@]12O**
* C=C1C=C(C)C(C)=C1O, reaction energy -61.5 ± 0.4 kcal/mol  (ring opening)
* C=C1[C@@]2(O)[C@@H]3[C@@]2(C)[C@]13C, reaction energy +8.1 ± 0.4 kcal/mol

* * *

**CC[C@@]1(O)C[C@@H](O)[C@](C)(O)C1**
* CC[C@@]1(O)C=C[C@](C)(O)C1.O, reaction energy +13.6 ± 0.4 kcal/mol  (loss of water)
* CCC1(O)CC(C)=C(O)C1.O, reaction energy +10.3 ± 0.4 kcal/mol  (loss of water)
* CC[C@@](O)(CC=O)C[C@@H](C)O, reaction energy +9.4 ± 0.4 kcal/mol

* * *

**CCOC#COCO**
* C=O.CCOC=C=O, reaction energy -13.4 ± 0.4 kcal/mol  (loss of formaldehyde)
* C=C.O=C=COCO, reaction energy -11.5 ± 0.3 kcal/mol  (loss of ethylene)
* CCOC(=C=O)CO, reaction energy -35.2 ± 0.3 kcal/mol  ([1,3] shift of a group)
* C=O.CCOC#CO, reaction energy +16.7 ± 0.3 kcal/mol  (loss of formaldehyde)

* * *

**CC[C@@]1(CBr)O[C@@H]1C**
* C=C(CC)OC(C)Br, reaction energy -5.6 ± 0.6 kcal/mol
* CC[C@@]1([C@H](C)Br)CO1, reaction energy +2.2 ± 0.6 kcal/mol
* C=CC(O)(CC)CBr, reaction energy -7.0 ± 0.6 kcal/mol
* C/C=C(/CBr)C(C)O, reaction energy -6.8 ± 0.6 kcal/mol
* CC/C(=C/Br)C(C)O, reaction energy -5.4 ± 0.6 kcal/mol

* * *

**C=C(F)O[C@@]1(OC)[C@@H](N)[C@@H]1O**
* CO/C(=C/N)C(O)CC(=O)F, reaction energy -42.5 ± 0.8 kcal/mol
* C=C(O)F.CO/C(C=N)=C\O, reaction energy -4.3 ± 0.8 kcal/mol
* CC(=O)F.COC1=C(O)C1N, reaction energy +14.8 ± 0.8 kcal/mol
* CO[C@]12O[C@](C)(F)N[C@H]1[C@@H]2O, reaction energy -24.6 ± 0.8 kcal/mol
* C=C(F)OC(C=N)(CO)OC, reaction energy -14.2 ± 0.8 kcal/mol

* * *

**CNC1=C=CCCN1**
* C/N=C1/C=CCCN1, reaction energy -44.1 ± 0.6 kcal/mol  ([1,3] hydrogen shift)
* C=CC#CNC.C=N, reaction energy +26.6 ± 0.6 kcal/mol  (retro-[4+2] cycloaddition)
* C[N-]C1=C=CCC[NH2+]1, reaction energy +26.8 ± 0.6 kcal/mol  ([1,3] hydrogen shift)
* C#CC(=N)NC.C=C, reaction energy +12.1 ± 0.6 kcal/mol  (retro-[4+2] cycloaddition)
* CC1=CCCNC1=N, reaction energy -52.7 ± 0.6 kcal/mol  ([1,3] shift of a group)
* CNC1=NCCC=C1, reaction energy -44.4 ± 0.6 kcal/mol  ([1,3] hydrogen shift)

* * *

**C=C/C=N\C#CCl**
* ClC1=C=NC=CC1, reaction energy +0.6 ± 0.5 kcal/mol  (ring closure (ring of 6))
* C=C=CN=C=CCl, reaction energy +5.3 ± 0.5 kcal/mol  ([1,5] hydrogen shift)

* * *

**CCSC(F)(CN)CN**
* CCS/C(=C\N)CN.F, reaction energy +7.1 ± 0.6 kcal/mol  (loss of hydrogen fluoride)
* CCS.N/C=C(/F)CN, reaction energy +22.8 ± 0.6 kcal/mol
* CC.NC[C@@]1(F)S[C@@H]1N, reaction energy +15.3 ± 0.6 kcal/mol  (loss of ethane)
* C=N.CCSC(F)CN, reaction energy +24.6 ± 0.6 kcal/mol